C=C(C)CC(=O)Cl with 10 partners: lowest calculated barriers found (gas phase, no zero-point energy; reactants and products apart; closed-shell steps only)

| partner | products | barrier (eV) | reaction energy (eV) |
|---|---|---|---|
| methanethiol | C=C(C)CC(O)(Cl)SC | 1.70 ± 0.03 | -0.23 ± 0.03 |
| methylamine | C=C(C)CC(=O)NC.Cl | 0.28 ± 0.03 | -0.68 ± 0.03 |
| silane | C=C(C)CC=O.[SiH3]Cl | 1.57 ± 0.03 | -1.05 ± 0.02 |
| furan | C=C(C)C[C@@]1(Cl)O[C@@H]2C=C[C@H]1O2 | 1.46 ± 0.04 | 0.53 ± 0.04 |
| ethanol | C=C(C)CC(O)(Cl)OCC | 1.55 ± 0.03 | -0.33 ± 0.03 |
| hydroxylamine | C=C(C)CC(=O)NO.Cl | 0.28 ± 0.03 | -0.49 ± 0.03 |
| methanol | C=C(C)CC(O)(Cl)OC | 1.55 ± 0.03 | -0.27 ± 0.03 |
| nitrone | C=C(C)CC(=O)ON(C)CCl | 0.41 ± 0.03 | -1.06 ± 0.03 |
| pyridine | C[C@@]1(CC(=O)Cl)C[C@@H]2C=C[C@H]1C=N2 | 1.35 ± 0.04 | -0.18 ± 0.04 |
| trimethylamine | CN(C)CC(C)(C)CC(=O)Cl | 2.58 ± 0.09 | -1.01 ± 0.03 |